Loss of hydrogen chloride: 12 computed examples (electronic energies, gas phase; products apart; closed-shell steps only; from a machine-learned potential)

barrier, reaction energy in kcal/mol
- CC1(Cl)CC=NC1 → CC1=CC=NC1.Cl: 50.3 ± 0.5, +12.8 ± 0.5
- NCC1(Cl)NSC(=S)O1 → Cl.NCc1nsc(=S)o1: 22.2 ± 0.6, +1.7 ± 0.6
- CC=C=NCCl → C=NC#CC.Cl: 54.9 ± 0.5, +26.8 ± 0.4
- COC(F)C(C)(Cl)Cl → C=C(Cl)C(F)OC.Cl: 58.6 ± 0.6, +19.0 ± 0.6
- C=C(O)C(Cl)(CN)ON → Cl.NCC(=O)C(=O)CN: 59.8 ± 2.1, -34.5 ± 0.6
- CN/C(Cl)=C(\C)OCF → CN=C=C(C)OCF.Cl: 38.9 ± 0.6, +27.9 ± 0.6
- C/C(Cl)=C\P → C=C=CP.Cl: 68.4 ± 0.4, +31.4 ± 0.3
- CC1(Cl)CC=NC1 → CC1=CN=CC1.Cl: 52.3 ± 0.5, +15.2 ± 0.5
- S[C@]12CNN(CC[C@@H]1Cl)C2 → Cl.SC12C=CCN(C1)NC2: 60.6 ± 0.7, +19.8 ± 0.7
- C#CCC1(Cl)CC1 → C#CCC1=CC1.Cl: 75.0 ± 0.5, +43.4 ± 0.5
- C[C@H]1C(=O)[C@@](C)(Cl)C[C@H]1C → CC1=C[C@@H](C)[C@@H](C)C1=O.Cl: 52.6 ± 0.7, +10.5 ± 0.7
- CCC1(Cl)CCN=C1F → C/C=C1\CCN=C1F.Cl: 50.8 ± 0.7, +14.2 ± 0.6